Calculated reactions (gas phase, no zero-point energy; ±0.8 kcal/mol)

C=C=C(/N=C1\CC1=C)C(C)=O

| product | barrier (kcal/mol) | kind |
|---|---|---|
| C=C=C1CC(=C)C(C(C)=O)=N1 | 35.3 | [1,5] shift of a group |